Easiest reactions found, calculated (gas phase, electronic energies; products apart; from a machine-learned potential)

Reactant: C[C@@H](F)[C@@](C)(N)C(N)=O
Product: C[C@@H](F)[C@@](C)(N)C(=N)O
Barrier: 49.4 ± 0.6 kcal/mol
Reaction energy: 16.8 ± 0.6 kcal/mol

Reactant: C[C@@H](F)[C@@](C)(N)C(N)=O
Product: C=CC(C)(N)C(N)=O.F
Barrier: 60.3 ± 0.6 kcal/mol
Reaction energy: 18.4 ± 0.6 kcal/mol

Reactant: C[C@@H](F)[C@@](C)(N)C(N)=O
Product: C[C@@H](F)[C@@]1(C)N[C@]1([NH3+])[O-]
Barrier: 68.1 ± 0.6 kcal/mol
Reaction energy: 59.8 ± 0.6 kcal/mol

Reactant: C[C@@H](F)[C@@](C)(N)C(N)=O
Product: C[C@@H](N)[C@@H](C)F.N=C=O
Barrier: 97.4 ± 0.6 kcal/mol
Reaction energy: 19.7 ± 0.6 kcal/mol

Reactant: NC1=C2NC2OO1
Product: NC([O-])=C=[NH+]C=O
Barrier: 3.9 ± 2.1 kcal/mol
Reaction energy: -100.7 ± 0.5 kcal/mol

Reactant: CC#CC(C)(C=O)CCC
Product: CC=C=C(C)CCC.[C-]#[O+]
Barrier: 46.5 ± 0.4 kcal/mol
Reaction energy: 1.1 ± 0.4 kcal/mol

Reactant: CC#CC(C)(C=O)CCC
Product: CCCC(C)=C=C(C)C=O
Barrier: 53.8 ± 0.5 kcal/mol
Reaction energy: -6.2 ± 0.4 kcal/mol

Reactant: CC#CC(C)(C=O)CCC
Product: C=CC.CC#C/C(C)=C/O
Barrier: 57.5 ± 0.4 kcal/mol
Reaction energy: 28.9 ± 0.4 kcal/mol

Reactant: CC#CC(C)(C=O)CCC
Product: C=CC.CC=C=C(C)C=O
Barrier: 59.4 ± 0.4 kcal/mol
Reaction energy: 20.2 ± 0.4 kcal/mol

Reactant: CC#CC(C)(C=O)CCC
Product: C/C=C1/[C@@H](CC)[C@]1(C)C=O
Barrier: 82.8 ± 2.0 kcal/mol
Reaction energy: 1.1 ± 0.4 kcal/mol

Reactant: CC#CC(C)(C=O)CCC
Product: C#CC.C=C(C=O)CCC
Barrier: 105.5 ± 0.5 kcal/mol
Reaction energy: 23.1 ± 0.4 kcal/mol